Loss of ammonia, calculated barrier and reaction energy (gas phase, electronic energies; products apart; closed-shell steps only; machine-learned potential)

barrier, reaction energy in kJ/mol
N[C@H]1O[C@@H](O)[C@]2(CO2)O1 | N.O=COC1(C=O)CO1 | 123 ± 3 | 47 ± 3
C=C1SNN(CC)C1(C)N | C=C1SNN(CC)C1=C.N | 299 ± 3 | 67 ± 3
C#CC1(N)C=C(C)OC1 | C#CC1=CC(=C)OC1.N | 313 ± 3 | 39 ± 3
C=C(F)C(N)O | C=C(F)C=O.N | 168 ± 2 | 45 ± 2
C/C(=N/N)N(C)N | C/N=C(\C)N=N.N | 176 ± 9 | -4 ± 2
CC(C#CCN)CN | C=C(C)C#CCN.N | 281 ± 2 | 49 ± 2